Computed reactions and their energies (gas phase, no zero-point energy; reactants and products apart)

reactant: C#CC#CC1=C[CH2:1][O:2]1
product: C#CC#CC(C=[CH2:1])=[O:2]
bonds: broken C1-O2
reaction energy: -106 ± 1 kJ/mol

reactant: C(#CC1=[CH:2]CO1)C#[CH:1]
product: C1=C=C2OC[CH:2]2[CH:1]=C=1
bonds: formed C1-C2
reaction energy: 210 ± 2 kJ/mol

reactant: C(#C[C:2]1=CC[O:3]1)C#[CH:1]
product: C1=C=[CH:1][O:3]CC=[C:2]=C=1
bonds: broken C2-O3; formed C1-O3
reaction energy: 182 ± 2 kJ/mol

reactant: C#C[C:1]#C[C:2]1=CC[O:3]1
product: C#C[C:1]1=C=[C:2]=CC[O:3]1
bonds: broken C2-O3; formed C1-O3
reaction energy: 132 ± 1 kJ/mol

* * *

reactant: CC1=[CH:1]OC[CH2:2]N=N1
product: CC1=NN=[CH:2]CO[CH2:1]1
bonds: broken C2-H3; formed C1-H3
reaction energy: -24 ± 2 kJ/mol

reactant: CC1=C[O:1][CH2:2][CH2:3][N:4]=N1
product: C/C(=C/[O-:1])[N+]#[N:4].[CH2:2]=[CH2:3]
bonds: broken O1-C2, C3-N4
reaction energy: 34 ± 2 kJ/mol

reactant: C[C:1]1=[CH:2]OC[CH2:3]N=[N:4]1
product: C[C@H:1]1[C@@H:2]2OC[CH:3]=N[N:4]12
bonds: broken C3-H5; formed C1-H5, C2-N4
reaction energy: 36 ± 2 kJ/mol

reactant: CC1=[CH:1]O[CH2:2]C[N:3]=N1
product: CC1=N[N:3]2C[CH:2]2O[CH2:1]1
bonds: broken C2-H4; formed C1-H4, C2-N3
reaction energy: 29 ± 2 kJ/mol

* * *

reactant: C[C@@H]1[C@@H]2[C@H]1[C:1]2=[S:2].PCS/[CH:3]=C/[SH:4]
product: C[C@@H]1[C@@H]2[C@H]1[C@:1]2([SH:2])[C@H:3](C=[S:4])SCP
bonds: broken S4-H5; formed C1-C3, S2-H5
reaction energy: -84 ± 4 kJ/mol